Lowest calculated barriers found (electronic energies, gas phase; reactants and products apart; from a machine-learned potential, ±3 kJ/mol)

Reactant: B[C@]1(C)CN[C@@H](OCO)CO1
Product: [BH3-]CC1=[O+]CC(OCO)NC1
Barrier: 103 kJ/mol
Reaction energy: +65 kJ/mol

Reactant: B[C@]1(C)CN[C@@H](OCO)CO1
Product: [BH3-][C@]1(C)CN[C@@H](OCO)C=[O+]1
Barrier: 196 kJ/mol
Reaction energy: +163 kJ/mol

Reactant: B[C@]1(C)CN[C@@H](OCO)CO1
Product: B[C@]1(C)CN[C@@H](O)CO1.C=O
Barrier: 210 kJ/mol
Reaction energy: +63 kJ/mol

Reactant: B[C@]1(C)CN[C@@H](OCO)CO1
Product: BC1(C)CN=CCO1.O=CO.[H][H]
Barrier: 252 kJ/mol
Reaction energy: +95 kJ/mol

Reactant: B[C@]1(C)CN[C@@H](OCO)CO1
Product: C=C1[BH2-][OH+]CC(OCO)NC1
Barrier: 276 kJ/mol
Reaction energy: -3 kJ/mol

Reactant: Cn1ccc(=O)o1.S=CC1=NCC1
Product: CN1OC(=O)C[C@H]1[C@]1(C=S)CC=N1
Barrier: 163 kJ/mol
Reaction energy: -56 kJ/mol

Reactant: Cn1ccc(=O)o1.S=CC1=NCC1
Product: CN1C[C@H]([C@]2(C=S)CC=N2)C(=O)O1
Barrier: 170 kJ/mol
Reaction energy: -47 kJ/mol

Reactant: Cn1ccc(=O)o1.S=CC1=NCC1
Product: CN1C[C@H]([C@@]2(C=S)CC=N2)C(=O)O1
Barrier: 172 kJ/mol
Reaction energy: -45 kJ/mol

Reactant: CN/N=C/C#N.FC1=CCN1
Product: CN/N=C/C(=N)C1CN=C1F
Barrier: 118 kJ/mol
Reaction energy: -105 kJ/mol

Reactant: CN/N=C/C#N.FC1=CCN1
Product: CNN[C@H](C#N)[C@H]1CN=C1F
Barrier: 126 kJ/mol
Reaction energy: -104 kJ/mol

Reactant: CN/N=C/C#N.FC1=CCN1
Product: CNN1C=C=N[C@]2(F)NC[C@H]12
Barrier: 192 kJ/mol
Reaction energy: +56 kJ/mol

Reactant: CN/N=C/C#N.FC1=CCN1
Product: CNN=C=C=N[C@H]1CN[C@@H]1F
Barrier: 230 kJ/mol
Reaction energy: +54 kJ/mol

Reactant: C=CCS/C=C/C(C)=O
Product: C=CCC(C=S)C(C)=O
Barrier: 112 kJ/mol
Reaction energy: +10 kJ/mol

Reactant: C=CCS/C=C/C(C)=O
Product: C=CC.CC(=O)C=C=S
Barrier: 184 kJ/mol
Reaction energy: +87 kJ/mol

Reactant: C=CCS/C=C/C(C)=O
Product: C=CCSC1C=C(C)O1
Barrier: 186 kJ/mol
Reaction energy: +117 kJ/mol

Reactant: C=CCS/C=C/C(C)=O
Product: CC(=O)C(C=S)C1CC1
Barrier: 234 kJ/mol
Reaction energy: +34 kJ/mol

Reactant: C=CCS/C=C/C(C)=O
Product: C=C[C@H]1S[C@@H]1/C=C(/C)O
Barrier: 253 kJ/mol
Reaction energy: +25 kJ/mol

Reactant: C=CCS/C=C/C(C)=O
Product: CC(=O)C1CC=CSC1
Barrier: 256 kJ/mol
Reaction energy: -81 kJ/mol

Reactant: C=CCS/C=C/C(C)=O
Product: C=CCSC=C=C(C)O
Barrier: 295 kJ/mol
Reaction energy: +122 kJ/mol